Calculated start, saddle point and product (gas phase, electronic energies; ±0.7 kcal/mol)

OO[C@@H](CCl)[C@@H]1CC=C1F → C=C/C(F)=C/C(CCl)OO (ring opening)

Start (Å)
O -1.1 2.2 -1.1
O -0.5 1.4 -0.1
C 0.2 0.3 -0.7
C 1.7 0.7 -0.8
Cl 2.0 2.1 -1.8
C 0.0 -1.0 0.1
C -1.5 -1.3 0.4
C -1.1 -1.2 1.9
C 0.2 -0.9 1.6
F 1.3 -0.6 2.3
H -0.4 2.8 -1.3
H -0.2 0.2 -1.7
H 2.2 -0.1 -1.3
H 2.1 0.9 0.2
H 0.6 -1.8 -0.4
H -2.2 -0.6 0.1
H -1.7 -2.3 0.1
H -1.6 -1.4 2.8

Saddle point (Å), 35.7 kcal/mol above the start
O -0.8 2.4 -1.3
O -0.4 1.5 -0.2
C 0.3 0.4 -0.8
C 1.8 0.7 -0.8
Cl 2.3 2.1 -1.8
C 0.0 -0.8 0.0
C -1.9 -1.6 0.7
C -1.1 -1.5 1.9
C -0.0 -0.8 1.4
F 0.8 -0.0 2.2
H 0.0 3.0 -1.4
H 0.0 0.3 -1.8
H 2.4 -0.2 -1.2
H 2.2 0.9 0.3
H 0.1 -1.7 -0.5
H -2.3 -0.7 0.3
H -2.4 -2.6 0.4
H -1.2 -2.1 2.8

Product (Å), -4.7 kcal/mol from the start
O -0.3 2.9 -1.5
O -0.2 1.9 -0.4
C 0.4 0.8 -0.9
C 1.9 0.8 -0.6
Cl 2.8 2.2 -1.3
C -0.2 -0.5 -0.3
C -2.1 -2.4 1.2
C -1.0 -1.8 1.6
C -0.3 -0.7 1.0
F 0.2 0.1 1.9
H 0.6 3.3 -1.4
H 0.3 0.7 -2.0
H 2.4 -0.1 -1.0
H 2.0 0.9 0.5
H -0.7 -1.2 -1.0
H -2.6 -2.1 0.2
H -2.5 -3.3 1.7
H -0.6 -2.1 2.6

Changing bonds at start, saddle and product (Å; atoms numbered as listed): C6-C7 1.57, 2.18, 3.08